Easiest calculated reactions found for COC(=O)OCC1CC1, by partner (gas phase, electronic energies; relative to the pair in contact; products in contact; closed-shell steps only; machine-learned potential, ±0.7 kcal/mol)

- cyanomethanide → COC([O-])(CC#N)OCC1CC1 (barrier 3.8 kcal/mol, reaction energy -13.6 kcal/mol)
- acetaldehyde enolate → C=COC([O-])(OC)OCC1CC1 (barrier 4.0 kcal/mol, reaction energy 2.7 kcal/mol)
- fluoride → CF.O=C([O-])OCC1CC1 (barrier 9.3 kcal/mol, reaction energy -20.6 kcal/mol)
- methanethiolate → CSC.O=C([O-])OCC1CC1 (barrier 12.2 kcal/mol, reaction energy -27.5 kcal/mol)
- borohydride → B.C.O=C([O-])OCC1CC1 (barrier 20.6 kcal/mol, reaction energy -8.0 kcal/mol)
- chloride → C=CCCCl.COC(=O)[O-] (barrier 39.2 kcal/mol, reaction energy -0.1 kcal/mol)
- bromide → CBr.O=C([O-])OCC1CC1 (barrier 64.3 kcal/mol, reaction energy 11.2 kcal/mol)